Isomers, calculated energies in kJ/mol (gas phase, electronic energies; best shapes found; ±3 kJ/mol)

isomer,energy
C=C1CCCCC1(C)Cl,0
CC1(Cl)CCCC12CC2,45
C=C(Cl)CCCC1CC1,125
CCCC(C)(Cl)C1=CC1,213
CC(Cl)CCCC1=CC1,215